[1,2] hydrogen shift: 12 computed examples (electronic energies, gas phase; closed-shell steps only; ±0.03 eV)

(barrier, reaction energy; eV)
- COC(Cl)N=O → CO/C(Cl)=[NH+]\[O-]: 2.10, -0.07
- CC1=CCNC1=O → CC1=C([O-])[NH2+]C=C1: 3.10, 1.75
- C=C(CNCC)C1CN1 → C=C(CNCC)[C-]1C[NH2+]1: 2.79, 1.84
- CCCSCC(O)/N=C\N → CCCSCC(O)N[C]N: 3.25, 1.21
- C=NC1=NN[C@H](C)[C@@]1(C)N → C=N[C-]1[NH+]=N[C@H](C)[C@@]1(C)N: 3.05, 0.85
- CC/C(N)=C1/CC=C1/C=N\C → C=[NH+][CH-]C1=CC/C1=C(\N)CC: 2.88, 0.95
- CC1=CSCN(C)C1 → CC1[C]SCN(C)C1: 2.91, 2.06
- CC1=C(C)N=C(Br)NC1 → CC1=N[C-](Br)[NH+]=CC1C: 3.45, 1.13
- CO/C(=N/N)C(O)=S → CO/C([NH+]=N)=C(\O)[S-]: 3.00, 0.95
- C/C=C(\C)C(C=S)OC → C/C=C(C)/C(C[S-])=[O+]/C: 1.80, 1.35
- O=C=C=[N+]=C=C[O-] → O=C=C=NC#CO: 3.31, 1.42
- CCN1CCCC=N1 → CCN1CCC[C]N1: 3.48, 1.79